Computed reactions and their energies (electronic energies, gas phase)

reaction, reaction energy (kcal/mol)
CCC(O)=C=NN1CC1=N>>CCC(O)(C#N)NC1=NC1  -51.8 ± 0.7
CCC(O)=C=NN1CC1=N>>C=C([NH-])N=[N+]=C=C(O)CC  20.2 ± 2.2